Calculated reactions, lowest barriers found (gas phase, no zero-point energy; products apart; ±0.7 kcal/mol)

**C=CC(=N)SC(C)O**
* C=CC(N)=S.CC=O, Ea = 15 kcal/mol; reaction energy 8 kcal/mol
* C=CC(N)=S.C=CO, Ea = 47 kcal/mol; reaction energy 17 kcal/mol
* C=CC(=S)NC(C)O, Ea = 56 kcal/mol; reaction energy -8 kcal/mol
* CC(O)=S.CC=C=N, Ea = 57 kcal/mol; reaction energy 21 kcal/mol
**OC(=S)N1CC[C@@H]2C[C@@]21CCl**
* O=C(S)N1CC[C@@H]2C[C@@]21CCl, Ea = 28 kcal/mol; reaction energy -1 kcal/mol
* C=CCC/N=C\CCl.O=C=S, Ea = 59 kcal/mol; reaction energy 15 kcal/mol
* O/C(S)=N\CCC1C/C1=C\Cl, Ea = 66 kcal/mol; reaction energy 42 kcal/mol
* OC(=S)NCCC1C=C1CCl, Ea = 88 kcal/mol; reaction energy 38 kcal/mol
* C=C[C@@H]1C[C@]1(CCl)/N=C(\O)S, Ea = 91 kcal/mol; reaction energy 27 kcal/mol
**C/C=C(\C)SC1=NC(O)C1**
* C=C(/N=C/O)S/C(C)=C/C, Ea = 24 kcal/mol; reaction energy -11 kcal/mol
* C=C(/N=C\O)S/C(C)=C/C, Ea = 41 kcal/mol; reaction energy -10 kcal/mol
* C/C=C(\C)SC(=N)CC=O, Ea = 54 kcal/mol; reaction energy -15 kcal/mol
* C=C=CC.OC1CC(=S)N1, Ea = 57 kcal/mol; reaction energy 24 kcal/mol
* C/C=C(\C)SC#N.C=CO, Ea = 63 kcal/mol; reaction energy 6 kcal/mol
* C=C=CC.OC1CC(S)=N1, Ea = 80 kcal/mol; reaction energy 38 kcal/mol